Easiest reactions found, calculated (electronic energies, gas phase; products apart; closed-shell steps only)

Start: C[C@]1(F)CC[C@H](Cl)C1
→ CC1(F)C=CCC1.Cl: energy change 79 ± 2 kJ/mol, activation energy 220 ± 2 kJ/mol
→ CC1=CC(Cl)CC1.F: energy change 58 ± 2 kJ/mol, activation energy 226 ± 2 kJ/mol
→ CC1(F)CC=CC1.Cl: energy change 79 ± 2 kJ/mol, activation energy 230 ± 2 kJ/mol
→ CC1=CCC(Cl)C1.F: energy change 63 ± 2 kJ/mol, activation energy 236 ± 2 kJ/mol
→ C=C1CCC(Cl)C1.F: energy change 76 ± 2 kJ/mol, activation energy 238 ± 2 kJ/mol

Start: CC1(C)[C@H](O)CCC[C@]1(C)N
→ CCCC(C)(N)C(C)(C)C=O: energy change 69 ± 3 kJ/mol, activation energy 381 ± 3 kJ/mol
→ C.CC1(C)C(=N)CCCC1O: energy change 66 ± 3 kJ/mol, activation energy 430 ± 9 kJ/mol
→ CC(=N)CCCC(O)C(C)C: energy change 74 ± 3 kJ/mol, activation energy 445 ± 3 kJ/mol
→ C=C(N)C(C)(C)C(O)CCC: energy change 91 ± 3 kJ/mol, activation energy 466 ± 3 kJ/mol

Start: CO/C=C(\O)CN=O
→ COC1C(=O)CN1O: energy change -30 ± 2 kJ/mol, activation energy 111 ± 2 kJ/mol
→ CO[C@H]1ON2C[C@@]12O: energy change 38 ± 2 kJ/mol, activation energy 197 ± 3 kJ/mol

Start: CNC/C(C)=C(/O)P
→ CNCC(C)=C=P.O: energy change 82 ± 2 kJ/mol, activation energy 244 ± 2 kJ/mol
→ CNCC(C)=C=O.P: energy change 75 ± 2 kJ/mol, activation energy 343 ± 2 kJ/mol